Calculated reactions (gas phase, electronic energies; relative to separate molecules; from a machine-learned potential)

reaction, barrier (kcal/mol)
N#CCC(=O)O.Nc1ccccc1 >> N#CCC(O)(O)C1C=CC=CC1=N  31.6 ± 0.9
N#CCC(=O)O.Nc1ccccc1 >> N=C1C=CC=CC1C(=N)CC(=O)O  41.8 ± 0.9
N#CCC(=O)O.Nc1ccccc1 >> N=C1C=CC=CC1/N=C/CC(=O)O  60.0 ± 0.9
N#CC#N.Nc1ccccc1 >> N#CC(=N)C1C=CC=CC1=N  31.7 ± 0.8
N#CC#N.Nc1ccccc1 >> N#CC1=N[C@H]2C=C[C@@H]1C=C2N  39.2 ± 0.8
N#CC#N.Nc1ccccc1 >> N#C/C=N/C1C=CC=CC1=N  50.7 ± 0.8
B.N#Cc1ccc(Cl)cc1 >> BC1C=C(C#N)CC=C1Cl  38.1 ± 0.7
B.N#Cc1ccc(Cl)cc1 >> BC1C=C(Cl)C=CC1=C=N  53.4 ± 0.7
FB(F)F.N#CCCl >> FB(F)/N=C(\F)CCl  34.0 ± 0.6
FB(F)F.N#CCCl >> C=C=[N+](Cl)[B-](F)(F)F  66.7 ± 2.1
FB(F)F.N#CCCl >> F.N#CC(Cl)B(F)F  68.0 ± 0.6
FB(F)F.N#CCCl >> F[B-](F)(F)[N+]1=C(Cl)C1  75.7 ± 2.1
FB(F)F.N#CCCl >> FCCl.[C-]#[N+]B(F)F  77.9 ± 0.6
FB(F)F.N#CC(F)F >> FB(F)/N=C(\F)C(F)F  36.4 ± 0.6
FB(F)F.N#CC(F)F >> FC(F)F.[C-]#[N+]B(F)F  69.4 ± 0.6
FB(F)F.N#CC(F)F >> FB(F)/N=C(/F)C(F)F  71.4 ± 0.6
FB(F)F.N#CC(F)F >> F.N#CC(F)(F)B(F)F  78.3 ± 0.6
FB(F)F.N#CC#N >> N#C/C(F)=N/B(F)F  42.1 ± 0.6
CC(=O)OC#N.FB(F)F >> CC(=O)O/C(F)=N/B(F)F  27.1 ± 0.7
C#N.FB(F)F >> F/C=N\B(F)F  37.1 ± 0.4
C#N.FB(F)F >> F.[C-]#[N+]B(F)F  56.0 ± 0.5
C#N.FB(F)F >> F.N#CB(F)F  56.5 ± 0.4
C#N.FB(F)F >> F/N=C/B(F)F  101.6 ± 0.4